Isomers by computed energy, kcal/mol (electronic energies, gas phase; best shapes found; from a machine-learned potential)

CC/C(C)=C(/C)C(=O)O  0.0
C=C(C)C(C)C(=O)OC  10.6 ± 0.4
CC1=C(O)OCC1(C)C  15.1 ± 0.4
C=C(C)/C(C)=C(/O)OC  38.0 ± 0.4

C/C(CS)=C(\C#N)NC=O  0.0
CC(=C=C=NOC=N)CS  86.0 ± 0.7
CC(=C=C1[N-]OC=[NH+]1)CS  91.9 ± 0.7

C/C(=N\N=C=O)C(=N)F  0.0
CC1=NN(C(=O)F)C1=N  9.2 ± 0.6
CC(=C=N)/N=N\C(=O)F  31.5 ± 0.6

C[C@]1(F)CS[C@@H](Cl)C(=O)C1  0.0
C[C@]1(CF)CS[C@@H](Cl)C1=O  6.6 ± 0.7
CC1(CF)CSC(Cl)=C1O  14.8 ± 0.7
C/C(=C\F)CSC(Cl)C=O  30.5 ± 0.7
C=C(CF)CSC(Cl)C=O  34.2 ± 0.7
CC1(CF)C[S+]2[C-](Cl)C21O  70.3 ± 0.7

OC1=NC=CO[C@H]2C[C@H]12  0.0
C=CN1C(=O)C1CC=O  0.5 ± 0.6
O=C1N=CCO[C@H]2C[C@H]12  3.9 ± 0.6
O=C(/N=C\CO)C1=CC1  17.1 ± 0.6
O=C/N=C\COC1=CC1  31.9 ± 0.6
C1CO[C@H]2C[C@]23OC3=N1  38.0 ± 0.6

CCN/C(C)=C\C=O  0.0
CC/N=C(C)/C=C\O  5.4 ± 0.6
CCO/C=C\C(C)=N  19.0 ± 0.6

CN(CCl)C(F)=S  0.0
CNC(Cl)C(F)=S  9.9 ± 0.5
CN1[C@H](Cl)[C@@]1(F)S  31.4 ± 0.5

CC(O)(O)C1(O)OCCC1=N  0.0
CC(O)(O)C1(O)OCC=C1N  1.1 ± 0.8
C[C@]1(O)O[C@@]2(N)CCO[C@]21O  5.2 ± 0.8
C=CC(=N)C(O)(O)C(C)(O)O  6.4 ± 0.8
CC(O)(O)C(=O)C(=N)CCO  8.0 ± 0.8
CC(O)(O)[C@]12OCC[C@@]1(N)O2  14.1 ± 0.8

C=C[Si](C)(N)C1CC1  0.0
C=CC[SiH](C)C(=C)N  19.4 ± 0.6
CC(=N)[SiH](C)C1CC1  24.2 ± 0.6
C=C(N)[SiH](C)C1CC1  25.0 ± 0.6
C[Si@H]1[C@H]2CCC[C@]21N  25.8 ± 0.6
C[Si@]1(C2CC2)C[C@H]1N  41.0 ± 0.6
C=C([NH3+])[Si-](C)C1CC1  86.9 ± 0.6
[CH-]=C([NH3+])[SiH](C)C1CC1  90.4 ± 0.6

CC(C)(Br)/C=C\C#N  0.0
CC(C)=CC(Br)=C=N  27.4 ± 0.6
CC(C)(Br)C=C=C=N  36.4 ± 0.6
CC(C=C=C=N)CBr  39.6 ± 0.6
CC1(C)C(=C=N)C1Br  42.2 ± 0.6
C[C@]1(Br)C[C@@H]1C#CN  44.3 ± 0.6